Computed reactions and barriers (gas phase, electronic energies; reactants and products apart; closed-shell steps only; ±0.7 kcal/mol)

CN(C)[CH:4]=[CH2:3].N#CC[CH2:1]C#[N:2] → CN(C)[CH:4]([N:2]=C=[CH:1]CC#N)[CH3:3] (addition): broken C1-H5; formed N2-C4, H5-C3; ΔE = 7.2 kcal/mol, barrier 31.5 kcal/mol

CN(C)[CH:4]=[CH2:3].N#CC[CH2:1]C#[N:2] → CN(C)[CH2:4][CH2:3][N:2]=C=[CH:1]CC#N (addition): broken C1-H5; formed N2-C3, H5-C4; ΔE = 8.6 kcal/mol, barrier 54.7 kcal/mol

CN(C)[CH:3]=[CH2:2].N#CC[CH2:1]C#N → CN(C)[CH2:3][CH2:2][CH:1](C#N)CC#N (addition): broken C1-H4; formed C1-C2, H4-C3; ΔE = -21.1 kcal/mol, barrier 83.9 kcal/mol

CN([CH:4]=[CH2:3])[CH3:5].N#CCC[C:1]#[N:2] → CN1[CH2:4][CH2:3][C:1](CCC#N)=[N:2][CH2:5]1 (two become one): broken C5-H6; formed C1-C3, N2-C5, C4-H6; ΔE = -25.2 kcal/mol, barrier 93.5 kcal/mol

* * *

CC(=[O:3])[OH:4].OC[C:1]#[N:2] → CC([O:3][C:1](CO)=[NH:2])=[O:4] (addition): broken O4-H5; formed C1-O3, N2-H5; ΔE = -6.7 kcal/mol, barrier 19.0 kcal/mol

C[C:2](O)=[O:3].N#CC[OH:1] → C[C:2](O)([O:1]CC#N)[OH:3] (addition): broken O1-H4; formed O1-C2, H4-O3; ΔE = 0.5 kcal/mol, barrier 38.3 kcal/mol

OC([CH3:3])=[O:4].OC[C:1]#[N:2] → OC[C:1](=[NH:2])[O:4]C(O)=[CH2:3] (addition): broken C3-H5; formed C1-O4, N2-H5; ΔE = 14.8 kcal/mol, barrier 43.9 kcal/mol

C[C:3](O)=[O:4].O[CH2:1]C#[N:2] → C[C:3](O)([N:2]=C=[CH:1]O)[OH:4] (addition): broken C1-H5; formed N2-C3, H5-O4; ΔE = 31.4 kcal/mol, barrier 50.2 kcal/mol

C[C:3](=O)[OH:4].OC[C:1]#[N:2] → C[C:3](=O)/[N:2]=[C:1](/CO)[OH:4] (two become one): broken C3-O4; formed C1-O4, N2-C3; ΔE = -13.5 kcal/mol, barrier 57.2 kcal/mol

* * *

CC(=[O:3])[OH:4].CSC[C:1]#[N:2] → CSC[C:1](=[NH:2])[O:3]C(C)=[O:4] (addition): broken O4-H5; formed C1-O3, N2-H5; ΔE = -3.0 kcal/mol, barrier 24.1 kcal/mol

CSC[C:1]#[N:2].OC([CH3:3])=[O:4] → CSC[C:1](=[NH:2])[O:4]C(O)=[CH2:3] (addition): broken C3-H5; formed C1-O4, N2-H5; ΔE = 16.2 kcal/mol, barrier 45.0 kcal/mol

CS[CH2:1]C#[N:2].C[C:3](O)=[O:4] → CS[CH:1]=C=[N:2][C:3](C)(O)[OH:4] (addition): broken C1-H5; formed N2-C3, H5-O4; ΔE = 27.0 kcal/mol, barrier 46.5 kcal/mol

* * *

CC(=[O:3])[OH:4].FC(F)(F)OC[C:1]#[N:2] → CC([O:3][C:1](COC(F)(F)F)=[NH:2])=[O:4] (addition): broken O4-H5; formed C1-O3, N2-H5; ΔE = -5.3 kcal/mol, barrier 20.5 kcal/mol

FC(F)(F)OC[C:1]#[N:2].OC([CH3:3])=[O:4] → OC(=[CH2:3])[O:4][C:1](COC(F)(F)F)=[NH:2] (addition): broken C3-H5; formed C1-O4, N2-H5; ΔE = 14.0 kcal/mol, barrier 45.4 kcal/mol

CC(=O)O.FC(F)(F)O[CH2:1]C#[N:2] → CC(=O)O.FC(F)(F)O[CH:1]=C=[NH:2] (hydrogen shift, carried by another molecule): broken C1-H3; formed N2-H3; ΔE = 27.6 kcal/mol, barrier 62.0 kcal/mol

* * *

CC(=[O:3])[OH:4].c1csc(C[C:1]#[N:2])c1 → CC([O:3][C:1](Cc1cccs1)=[NH:2])=[O:4] (addition): broken O4-H5; formed C1-O3, N2-H5; ΔE = -2.2 kcal/mol, barrier 21.8 kcal/mol

C[C:3](O)=[O:4].N#C[CH2:1]c1scc[cH:2]1 → C[C:3](O)([CH:2]1C=CS/C1=[CH:1]/C#N)[OH:4] (addition): broken C1-H5; formed C2-C3, H5-O4; ΔE = 14.4 kcal/mol, barrier 43.0 kcal/mol

C[C:3](O)=[O:4].N#C[CH2:1]c1scc[cH:2]1 → C[C@@H:3](O)[O:4][C@@H:2]1C=CS/C1=[CH:1]\C#N (addition): broken C1-H5; formed C2-O4, H5-C3; ΔE = 29.7 kcal/mol, barrier 66.9 kcal/mol

* * *

CC(=[O:3])[OH:4].CN(C)C[C:1]#[N:2] → CC([O:3][C:1](CN(C)C)=[NH:2])=[O:4] (addition): broken O4-H5; formed C1-O3, N2-H5; ΔE = 0.1 kcal/mol, barrier 23.4 kcal/mol

CN(C)C[C:1]#[N:2].OC([CH3:3])=[O:4] → CN(C)C[C:1](=[NH:2])[O:4]C(O)=[CH2:3] (addition): broken C3-H5; formed C1-O4, N2-H5; ΔE = 23.1 kcal/mol, barrier 48.5 kcal/mol

* * *

CN(C)C[C:1]#[N:2].[NH3:3] → CN(C)C[C:1](=[NH:2])[NH2:3] (addition): broken N3-H4; formed C1-N3, N2-H4; ΔE = -11.5 kcal/mol, barrier 55.6 kcal/mol

CN(C)[CH2:1]C#[N:2].N → CN(C)[CH:1]=C=[NH:2].N (hydrogen shift, carried by another molecule): broken C1-H3; formed N2-H3; ΔE = 29.1 kcal/mol, barrier 56.1 kcal/mol

* * *

OB(O)C[C:1]#[N:2].[NH3:3] → OB(O)C[C:1](=[NH:2])[NH2:3] (addition): broken N3-H4; formed C1-N3, N2-H4; ΔE = -12.5 kcal/mol, barrier 51.3 kcal/mol